Loss of hydrogen bromide: 12 computed examples (gas phase, electronic energies; products apart; closed-shell steps only; machine-learned potential, ±0.6 kcal/mol)

(barrier, reaction energy; kcal/mol)
CC1=C(Br)C(=N)SNS1 → Br.CC1=[C-][S+]1NSC#N: 94.9, 75.7
CC[C@@H]1C[C@@H](Br)S1 → Br.CCC1C=CS1: 43.1, 22.6
N#CC(=O)CC(=O)Br → Br.N#CC(=O)C=C=O: 44.5, 18.4
C=CNC(=C)Br → Br.C=C=NC=C: 38.3, 23.4
O=C([C@@H](S)Br)[C@H]1C=CCS1 → Br.O=C(C=S)C1C=CCS1: 42.0, 19.1
O=C(Br)CC(=O)CCO → Br.O=C=CC(=O)CCO: 40.2, 22.9
O=C(Br)CC(=O)C(=O)O → Br.O=C=CC(=O)C(=O)O: 46.9, 22.8
CC(=O)C(O)(Br)ON → Br.CC(=O)C(=O)ON: 21.1, 4.0
C[C@@H](Br)[C@H]([C@@H]1CO1)C(C)(C)C → Br.C=C[C@H]([C@@H]1CO1)C(C)(C)C: 56.3, 20.5
C[C@@]1(P)CCC[C@]1(F)Br → Br.CC1(P)CCC=C1F: 43.6, 17.9
CC(C)C(=O)CC(=O)Br → Br.CC(C)C(=O)C=C=O: 39.9, 21.0
C[C@H](Br)S[C@@H](C)N → Br.C=CSC(C)N: 38.3, 22.0